Calculated reactions (electronic energies, gas phase; reactants and products apart; closed-shell steps only; from a machine-learned potential)

COC1=N[CH2:1][CH:2]1N=O → CO/C(N=[CH2:1])=[CH:2]/N=O (ring opening): broken C1–C2; barrier 29 ± 1 kcal/mol   ΔE -1 ± 1 kcal/mol

COC1=N[CH2:1][CH:2]1N=[O:3] → COC1=N[CH2:1][O:3]N=[CH:2]1 ([1,3] shift of a group): broken C1–C2; formed C1–O3; barrier 36 ± 1 kcal/mol   ΔE -33 ± 1 kcal/mol

COC1=N[CH2:1]C1[N:2]=O → COC1=[N+]=[CH:1]C1[NH:2][O-] ([1,3] hydrogen shift): broken C1–H3; formed N2–H3; barrier 54 ± 1 kcal/mol   ΔE 41 ± 2 kcal/mol

CO[C:1]1=NC[CH:2]1N=[O:3] → CO[C:1]1=NC[CH:2]=N[O:3]1 ([1,3] shift of a group): broken C1–C2; formed C1–O3; barrier 54 ± 1 kcal/mol   ΔE -37 ± 1 kcal/mol

CO[C:1]1=[N:2][CH2:3][CH:4]1N=O → CO[C:1]#[N:2].O=N[CH:4]=[CH2:3] (retro-[2+2] cycloaddition): broken C1–C4, N2–C3; barrier 67 ± 1 kcal/mol   ΔE 14 ± 1 kcal/mol

---

C1N2ON=C2[C:4]1=[O:3].OC1=[CH:2]OC1=[CH2:1] → OC1=C2O[C@@H:2]1[O:3][C@:4]1(CN3ON=C31)[CH2:1]2 ([4+2] cycloaddition): formed C1–C4, C2–O3; barrier 30 ± 1 kcal/mol   ΔE 5 ± 1 kcal/mol

---

C(/C=C\[OH:3])=[CH2:2].NC1(C[OH:1])CO1 → C(/C=C/[CH3:2])=[O:3].NC1(C[OH:1])CO1 (exchange): broken O1–H4, O3–H5; formed O1–H5, H4–C2; barrier 31 ± 1 kcal/mol   ΔE -10 ± 1 kcal/mol

C=C/[CH:3]=C\[OH:4].NC1(CO)[CH2:1][O:2]1 → C=C[C@@H:3](C=[O:4])[CH2:1][C@](N)(CO)[OH:2] (two become one): broken C1–O2, O4–H5; formed C1–C3, O2–H5; barrier 43 ± 1 kcal/mol   ΔE -41 ± 1 kcal/mol

O/[CH:3]=C\C=[CH2:2].OCC1([NH2:1])CO1 → OC[C@@]1([NH:1][C@@H:3](O)/C=C\[CH3:2])CO1 (addition): broken N1–H4; formed N1–C3, H4–C2; barrier 46 ± 1 kcal/mol   ΔE -15 ± 1 kcal/mol

NC1(C[OH:1])CO1.O/C=C\[CH:3]=[CH2:2] → NC1(C[O:1][CH2:2][CH2:3]/C=C\O)CO1 (addition): broken O1–H4; formed O1–C2, H4–C3; barrier 59 ± 1 kcal/mol   ΔE -12 ± 1 kcal/mol

---

F[C:3](CC[CH2:2]N=[O:1])=[O:4] → F[C:3]1([OH:4])CC[CH:2]=N[O:1]1 (rearrangement): broken C2–H5; formed O1–C3, O4–H5; barrier 42 ± 1 kcal/mol   ΔE -15 ± 1 kcal/mol

O=C(F)[CH2:4][CH2:3][CH2:2]N=[O:1] → N([OH:1])=[CH2:2].O=C(F)[CH:4]=[CH2:3] (fragmentation): broken C2–C3, C4–H5; formed O1–H5; barrier 43 ± 1 kcal/mol   ΔE 12 ± 1 kcal/mol

O=NCC[CH2:1][C:2](=O)[F:3] → O=NCC[CH:1]=[C:2]=O.[FH:3] (loss of hydrogen fluoride): broken C1–H4, C2–F3; formed F3–H4; barrier 61 ± 1 kcal/mol   ΔE 33 ± 1 kcal/mol

O=C(F)CC[CH2:2]N=[O:1] → O=C(F)CC/[CH:2]=N/[OH:1] ([1,3] hydrogen shift): broken C2–H3; formed O1–H3; barrier 62 ± 1 kcal/mol   ΔE -16 ± 1 kcal/mol

O=C(F)C[CH2:3][CH2:2][N:1]=O → O=C(F)C[CH:3]([N:1]=O)[CH3:2] (rearrangement): broken N1–C2, C3–H4; formed N1–C3, C2–H4; barrier 82 ± 2 kcal/mol   ΔE -1 ± 1 kcal/mol

---

CS/C(=C/[CH2:2][CH3:1])[CH3:3] → CSC(C=[CH2:2])=[CH2:3].[CH4:1] (loss of methane): broken C1–C2, C3–H4; formed C1–H4; barrier 76 ± 2 kcal/mol   ΔE 18 ± 1 kcal/mol

---

C=C(C)[C@H](C)[C@:1](C)([PH2:2])[O:3]C → C=C(C)C(C)[C:1](C)=[PH:2].C[OH:3] (loss of methanol): broken C1–O3, P2–H4; formed O3–H4; barrier 50 ± 1 kcal/mol   ΔE 10 ± 1 kcal/mol

C=C(C)[C@H](C)[C@:1](OC)([CH3:2])[PH2:3] → C=C(C)C(C)[C:1](OC)=[PH:3].[CH4:2] (loss of methane): broken C1–C2, P3–H4; formed C2–H4; barrier 85 ± 2 kcal/mol   ΔE 8 ± 1 kcal/mol